Substituent effects on [R]CC#N with phosphaethene (addition), calculated (gas phase, no zero-point energy; relative to separate molecules; lowest routes found)

R = 4-aminophenyl: C=P.N#CCc1ccc(N)cc1 → C=P/N=C/Cc1ccc(N)cc1

barrier, reaction energy (kJ/mol)
R = phenoxy, 202 ± 4, -69 ± 4
R = amino, 212 ± 2, -61 ± 2
R = 4-aminophenyl, 216 ± 4, -57 ± 4
R = oxiranyl, 218 ± 2, -56 ± 2
R = benzyl, 219 ± 4, -53 ± 4
R = tert-butyl, 220 ± 3, -45 ± 3
R = methoxymethyl, 220 ± 2, -51 ± 2
R = trimethylsilyl, 221 ± 3, -50 ± 3
R = H, 221 ± 2, -50 ± 2
R = aminomethyl, 223 ± 2, -48 ± 2
R = carboxy, 224 ± 3, -67 ± 2